Isomers, calculated energies in kcal/mol (gas phase, no zero-point energy; best shapes found; from a machine-learned potential)

| isomer | energy |
|---|---|
| CC(Br)C(=N)F | 0 |
| C[C@@]1(Br)N[C@@H]1F | 26 ± 1 |
| C[C@@H]1N[C@]1(F)Br | 26 ± 1 |

---

| isomer | energy |
|---|---|
| N#CC#CC(N)=O | 0 |
| N#CC(=O)C#CN | 24 ± 1 |
| N=CC#CC#[N+][O-] | 72 ± 1 |
| N=C=C=CC#[N+][O-] | 79 ± 1 |
| NC#CC#CN=O | 98 ± 1 |

---

| isomer | energy |
|---|---|
| CC1=CC=CCC1(Cl)Cl | 0 |
| ClC1(Cl)C[C@@H]2C=C[C@H]1C2 | 2 ± 1 |
| C#C[C@@H]1CC(Cl)(Cl)[C@H]1C | 38 ± 1 |
| CC1C=C=CCC1(Cl)Cl | 46 ± 1 |

---

| isomer | energy |
|---|---|
| CC(=O)C1=NSCCO1 | 0 |
| C=CSNC(=O)C1CO1 | 26 ± 1 |
| C1CSN=C(C2CO2)O1 | 27 ± 1 |
| O=CCS/N=C/C1CO1 | 40 ± 1 |
| O=CCN1[C]OCCS1 | 48 ± 1 |
| C1CSN/C(=C2\CO2)O1 | 60 ± 1 |
| [O-]C/C=C1/N=[S+]CCO1 | 77 ± 2 |